Computed reactions, easiest found (gas phase, electronic energies; closed-shell steps only; from a machine-learned potential)

reactant: C#CC(C)[Si](C)(C)C=N
product: CC=C=C[Si](C)(C)C=N
barrier: 79.6 ± 2.1 kcal/mol
reaction energy: -5.0 ± 0.6 kcal/mol


reactant: C=C(N)N(CC)C1CN1
product: CC/N=C(\N)CCC=N
barrier: 42.8 ± 0.6 kcal/mol
reaction energy: -29.0 ± 0.6 kcal/mol

reactant: C=C(N)N(CC)C1CN1
product: C=CNC/C(N)=N/CC
barrier: 55.7 ± 0.6 kcal/mol
reaction energy: -23.2 ± 0.6 kcal/mol

reactant: C=C(N)N(CC)C1CN1
product: CCN(C(C)=N)C1CN1
barrier: 56.0 ± 0.6 kcal/mol
reaction energy: -9.6 ± 0.6 kcal/mol